Isomers, calculated energies in kcal/mol (gas phase, electronic energies; best shapes found; ±0.8 kcal/mol)

isomer,energy
CC=C=C(C)C(=S)NCCC,0.0
CC=C=C(C)/C(S)=N\CCC,17.1
C#C/C(C)=C(/NCCC)SC,24.1

---

isomer,energy
C=C(C)[C@@](C)(S)[C@@H](C)C(=N)F,0.0
C=C(C)[C@@]1(C)S[C@@]1(C)[C@H](N)F,0.9
CC1(C)S[C@@]1(C)[C@@]1(C)N[C@@H]1F,11.8
C[C@H]1CS[C@@]1(C)[C@@]1(C)N[C@@H]1F,15.8
C=C(C)[C@@](C)(S)[C@@]1(C)N[C@@H]1F,20.8
CC1(C)N2[C@H](F)[C@@]2(C)[C@]1(C)S,25.9